Computed reactant, transition state and product (gas phase, no zero-point energy; ±0.6 kcal/mol)

C=C=C=NC1=CCC=C1 → C=C=C=NC1=CC=CC1 ([1,5] hydrogen shift)

16
reactant, positions in Å
C -1.60 -0.05 -3.78
C -1.07 -0.48 -2.65
C -0.56 -0.86 -1.55
N -0.07 -1.35 -0.52
C 0.29 -0.53 0.57
C 0.23 0.82 0.69
C 0.74 1.20 2.04
C 1.10 -0.12 2.67
C 0.83 -1.11 1.80
H -1.80 1.00 -3.95
H -1.84 -0.74 -4.58
H -0.12 1.51 -0.06
H 1.60 1.86 1.98
H -0.02 1.73 2.63
H 1.50 -0.23 3.66
H 0.97 -2.17 1.94

16
transition state, 28.2 kcal/mol above the reactant
C -1.86 0.01 -3.59
C -1.28 -0.42 -2.48
C -0.72 -0.85 -1.43
N -0.19 -1.36 -0.43
C 0.38 -0.58 0.59
C 0.45 0.83 0.66
C 1.09 1.14 1.95
C 1.37 -0.09 2.58
C 0.94 -1.12 1.75
H -1.97 1.07 -3.80
H -2.25 -0.68 -4.33
H 0.22 1.55 -0.11
H 1.41 2.13 2.24
H -0.19 1.19 1.75
H 1.81 -0.20 3.56
H 0.96 -2.17 1.97

16
product, -2.9 kcal/mol relative to the reactant
C -2.23 0.08 -3.27
C -1.54 -0.41 -2.26
C -0.87 -0.85 -1.27
N -0.24 -1.40 -0.34
C 0.40 -0.63 0.62
C 0.43 0.87 0.69
C 1.26 1.12 1.92
C 1.63 -0.06 2.46
C 1.10 -1.15 1.66
H -2.34 1.15 -3.41
H -2.71 -0.57 -3.98
H 0.88 1.31 -0.20
H 1.50 2.10 2.29
H -0.58 1.29 0.78
H 2.24 -0.18 3.35
H 1.24 -2.20 1.84

Bond lengths, start to saddle to product (Å; atoms in order): C7-H14 1.09, 1.29, 2.16; C6-H14 2.16, 1.32, 1.09


C[C@]1(Br)CBC[C@H]1F → C=CC(C)(Br)CBF

17
reactant, positions in Å
C -1.25 0.50 1.13
C -0.35 -0.57 0.52
Br -0.93 -2.29 1.27
C 1.13 -0.29 0.78
B 1.54 0.64 -0.41
C 0.38 0.58 -1.48
C -0.49 -0.58 -1.00
F 0.08 -1.75 -1.51
H -1.14 0.51 2.21
H -2.29 0.32 0.88
H -0.96 1.48 0.75
H 1.71 -1.21 0.61
H 1.34 0.03 1.80
H 2.54 1.27 -0.50
H -0.17 1.52 -1.43
H 0.68 0.45 -2.52
H -1.53 -0.57 -1.33

17
transition state, 24.8 kcal/mol above the reactant
C -1.43 0.42 1.19
C -0.41 -0.50 0.53
Br -0.86 -2.33 1.03
C 1.08 -0.15 0.78
B 1.55 -0.03 -0.76
C 0.24 0.79 -1.44
C -0.47 -0.37 -0.98
F 1.02 -1.40 -1.32
H -1.36 0.29 2.27
H -2.44 0.19 0.88
H -1.20 1.46 0.96
H 1.58 -0.94 1.33
H 1.15 0.77 1.35
H 2.67 0.20 -1.12
H 0.08 1.69 -0.86
H 0.22 0.95 -2.51
H -1.12 -1.00 -1.57

17
product, -23.7 kcal/mol relative to the reactant
C -1.35 0.23 1.43
C -0.44 -0.34 0.34
Br -0.60 -2.32 0.48
C 1.01 0.02 0.60
B 2.17 -0.56 -0.28
C -0.33 0.76 -1.92
C -0.97 0.03 -1.01
F 1.96 -1.35 -1.31
H -1.05 -0.13 2.41
H -2.39 -0.06 1.25
H -1.28 1.32 1.40
H 1.26 -0.24 1.64
H 1.11 1.12 0.58
H 3.31 -0.28 -0.03
H 0.68 1.12 -1.78
H -0.82 1.02 -2.85
H -1.98 -0.30 -1.20

Changing bonds at start, saddle and product (Å; atoms numbered as listed): B5-C6 1.57, 1.70, 3.27; C7-F8 1.39, 1.84, 3.25; B5-F8 3.01, 1.57, 1.32


CO/C=C/CF → COC/C=C/F ([1,3] hydrogen shift)

13
reactant, positions in Å
C 0.37 -0.12 0.52
C -0.72 -0.47 -0.16
O -1.16 0.02 -1.34
C -0.37 1.04 -1.91
C 0.70 -0.80 1.80
F 0.59 0.09 2.87
H 1.04 0.66 0.17
H -1.38 -1.25 0.20
H -0.85 1.32 -2.84
H 0.64 0.69 -2.11
H -0.32 1.91 -1.25
H 1.72 -1.17 1.81
H 0.01 -1.63 1.98

13
transition state, 74.3 kcal/mol above the reactant
C 0.09 0.45 0.90
C -0.81 -0.32 0.12
O -1.07 -0.12 -1.20
C -0.08 0.60 -1.92
C 0.73 -0.55 1.64
F 1.03 -0.33 2.96
H 0.24 1.51 0.93
H -1.69 -0.72 0.60
H -0.26 0.41 -2.98
H 0.92 0.27 -1.65
H -0.16 1.67 -1.73
H 1.51 -1.17 1.21
H -0.17 -1.41 0.85

13
product, 5.3 kcal/mol relative to the reactant
C -0.29 0.39 1.09
C -0.89 -0.56 0.11
O -1.04 0.00 -1.18
C 0.20 0.22 -1.82
C 0.87 0.14 1.67
F 1.42 0.98 2.56
H -0.82 1.31 1.32
H -1.90 -0.84 0.42
H -0.02 0.59 -2.82
H 0.76 -0.71 -1.89
H 0.80 0.96 -1.29
H 1.48 -0.74 1.50
H -0.29 -1.47 0.06

Bond lengths, start to saddle to product (Å; atoms in order): C5-H13 1.09, 1.48, 2.56; C2-H13 2.55, 1.46, 1.10